Computed reactions, easiest found (gas phase, electronic energies; relative to separate molecules; products apart, ions in contact)

reaction, reaction energy, barrier (kcal/mol)
C/C=C/C=C=S.C=C(O)C(=C)Cl>>C=C(Cl)C(=O)C/C(S)=C\C=C\C  -32.7 ± 0.8  15.1 ± 0.8
C/C=C/C=C=S.C=C(O)C(=C)Cl>>C=C(O)[C@]1(Cl)C[C@H](C)C=CC1=S  -46.6 ± 0.8  21.6 ± 0.8
C[SiH2]/C=N\P.O=C1NN=C1Cl>>C[SiH2]CN(P)C1(Cl)N=NC1=O  -20.8 ± 0.8  28.0 ± 0.8
C[SiH2]/C=N\P.O=C1NN=C1Cl>>C[SiH2]/C=N\PC1(O)NN=C1Cl  -16.6 ± 0.8  30.4 ± 0.8
C[SiH2]/C=N\P.O=C1NN=C1Cl>>C[SiH2]/C=N\PC(=O)/C(Cl)=N\N  -38.9 ± 0.8  33.6 ± 0.8
N=C/C=N/CS>>N=C/C=[NH+]/C[S-]  23.4 ± 0.5  34.1 ± 0.4
N=C/C=N/CS>>N/C=C\N1CS1  16.4 ± 0.4  39.3 ± 0.4
N=C/C=N/CS>>N=CCN1CS1  19.1 ± 0.4  66.9 ± 2.0
N=C/C=N/CS>>N=C=CNCS  15.6 ± 0.4  69.2 ± 0.4
N=C/C=N/CS>>N/C=C\N=C\S  -6.8 ± 0.4  72.2 ± 0.4
C/C=C\ONC.C=C1CPCO1>>C=C[C@H](C[C@H]1CPCO1)ONC  -18.1 ± 0.8  39.3 ± 0.8
C/C=C\ONC.C=C1CPCO1>>C=C[C@H](ONC)[C@@]1(C)CPCO1  -20.5 ± 0.8  40.5 ± 0.8
CN(C#CS)OCC(=N)O>>CN=C=CS.N=C(O)C=O  -39.2 ± 0.7  20.0 ± 0.7
CN(C#CS)OCC(=N)O>>CN(C#CS)OCC(N)=O  -11.5 ± 0.7  35.4 ± 0.7
CN(C#CS)OCC(=N)O>>CNC#CS.N=C(O)C=O  -26.7 ± 0.7  36.6 ± 2.2
CC(C)(Br)C1(O)C=CO1>>CC(C)(Br)/C(O)=C\C=O  -20.3 ± 0.6  14.8 ± 0.6
CC(C)(Br)C1(O)C=CO1>>Br.C=C(C)C1(O)C=CO1  22.9 ± 0.7  50.6 ± 0.6
CC(C)(Br)C1(O)C=CO1>>C#C.CC(C)(Br)C(=O)O  1.8 ± 0.7  65.6 ± 0.6
CC(C)(Br)C1(O)C=CO1>>C=C(C)Br.OC1=CCO1  28.2 ± 0.6  67.8 ± 0.6
CC(S)N(C)F.ON1N=CN1OP>>C[C@H](S[C@H]1N=[NH+]N1OP)N(C)F.[OH-]  15.2 ± 1.0  37.6 ± 0.9
CCC#COC(=O)OC(=O)Cl>>CCC(=C=O)C(=O)Cl.O=C=O  -58.8 ± 0.8  35.0 ± 0.8
CCC#COC(=O)OC(=O)Cl>>C=C=C(C)OC(=O)OC(=O)Cl  -13.4 ± 0.8  83.2 ± 2.2